[3,3] sigmatropic shift, calculated (gas phase, no zero-point energy; closed-shell steps only)

barrier, reaction energy in kJ/mol
- C/C(=C\N)NN=C=N → CC(=N)C(N)NC#N: 52 ± 2, -170 ± 2
- C=C(CN)SC(C=O)C=S → NCC(=S)CS/C=C/C=O: 60 ± 3, -39 ± 3
- C#CN1CC1(C)C(=C)C → CC1=C(C)CN=C=CC1: 68 ± 3, -99 ± 3
- C#COC=C=C → C#CCC=C=O: 85 ± 1, -177 ± 1
- CC(=O)ON(C#CO)CF → CC(=O)OC(O)=C=NCF: 91 ± 3, -217 ± 3
- C=N[C@@H](NS)[C@@H](S)/C(O)=C/C → CC(C/N=C/NS)/C(O)=C\S: 109 ± 3, -35 ± 3
- C=C(CN)SC(C=O)C=S → NCC(=S)CO/C=C/C=S: 159 ± 3, +28 ± 3
- C=CC(C)(C)C(Br)/C=C/O → CC(C)=CCC(O)/C=C/Br: 175 ± 3, +11 ± 3
- C=C(/N=N\C)O/C=C/C → C=C=NN(C)C(C)C=O: 194 ± 3, -39 ± 3
- C=C(S)CPC(=O)F → C=C(S)COC(F)=P: 220 ± 2, +128 ± 2
- CC(=S)n1oc(=O)cc1C → CC(=S)/N=C(\C)C1OC1=O: 240 ± 9, +42 ± 3
- C/N=N/CC(C)C(C)=O → C=NN(C)O/C(C)=C\C: 270 ± 3, +199 ± 3